Computed activation energies (electronic energies, gas phase; relative to separate molecules; ±0.7 kcal/mol)

reaction, barrier (kcal/mol)
CCO.CSCS(=O)(=O)Cl>>CCOS(=O)(=O)CSC.Cl,33
CCO.CSCS(=O)(=O)Cl>>CCOS(=O)(O)(Cl)CSC,40
CCO.CS(=O)CS(=O)(=O)Cl>>CCOS(=O)(=O)CS(C)=O.Cl,39
CCO.CS(=O)CS(=O)(=O)Cl>>CC[O+]=S(=O)(O)CS(C)=O.[Cl-],49
CCO.CS(=O)(=O)Cl>>CCOS(C)(=O)=O.Cl,38
CCO.CS(=O)(=O)Cl>>CCOS(C)(=O)(O)Cl,40
CCO.O=S(=O)(Cl)CF>>CCOS(=O)(=O)CF.Cl,40
CCO.O=S(=O)(Cl)CF>>CCOS(=O)(O)(Cl)CF,41
CCO.O=S(=O)(Cl)Cc1cccs1>>CCOS(=O)(O)(Cl)Cc1cccs1,48
CCO.O=S(=O)(Cl)Cc1cccs1>>CCOC1C=C(CS(=O)(=O)Cl)SC1,61
CCO.O=S(=O)(Cl)Cc1cccs1>>CCOC1(CS(=O)(=O)Cl)CC=CS1,62
CCO.O=S(=O)(Cl)C[SiH3]>>CCOS(=O)(O)(Cl)C[SiH3],40
CCO.O=S(=O)(Cl)C[SiH3]>>O=S(O)(Cl)(C[SiH3])CCO,82
C=[O+][O-].O=S(=O)(Cl)CS>>O=S1(Cl)(CS)OCOO1,4
C=[O+][O-].O=S(=O)(Cl)CS>>C=O.O=S(=O)(CS)[Cl+][O-],21
C=[O+][O-].O=S(=O)(Cl)CS>>C=O.O=S(=O)(CS)OCl,25
C=[O+][O-].CS(=O)(=O)Cl>>CS1(=O)(Cl)OCOO1,7
C=[O+][O-].CS(=O)(=O)Cl>>C=O.CS1(=O)(Cl)OO1,19
CC(=O)OCS(=O)(=O)Cl.O=CO>>CC(O)(OC=O)OCS(=O)(=O)Cl,16
CC(=O)OCS(=O)(=O)Cl.O=CO>>CC(=O)OCS(=O)(O)(Cl)C(=O)O,75
CC(=O)NCS(=O)(=O)Cl.O=CO>>CC(O)(NCS(=O)(=O)Cl)OC=O,16
CC(=O)NCS(=O)(=O)Cl.O=CO>>C/C(=N/CS(=O)(=O)Cl)OC(O)O,47
CC(=O)NCS(=O)(=O)Cl.O=CO>>CC(=O)NC=S(=O)(Cl)OC(O)O,49
CC(=O)NCS(=O)(=O)Cl.O=CO>>CC(=O)N(C=O)CS(=O)(=O)Cl.O,49
CC(=O)NCS(=O)(=O)Cl.O=CO>>CC(=O)N(CS(=O)(=O)Cl)C(O)O,50
C#CCS(=O)(=O)Cl.O=CO>>O=CO/C=C/CS(=O)(=O)Cl,33
C#CCS(=O)(=O)Cl.O=CO>>C#CC=S(=O)(Cl)OC(O)O,43
C#CCS(=O)(=O)Cl.O=CO>>C#CCS(=O)(=O)OC=O.Cl,65
C#CCS(=O)(=O)Cl.O=CO>>C#CCS(=O)(O)(Cl)C(=O)O,82
O=CO.O=S(=O)(Cl)CCF>>Cl.O=COS(=O)(=O)CCF,53